Computed barriers and reaction energies (gas phase, no zero-point energy; products apart; ±0.8 kcal/mol)

CO[C@@](C)(O)[C@@:1](N)([SH:2])[O:3]C=[S:4] → C(=[O:3])[SH:4].COC(C)(O)[C:1](N)=[S:2] (fragmentation): broken C1–O3, S2–H5; formed S4–H5; barrier 15.1 kcal/mol   reaction energy -6.9 kcal/mol

CO[C@](C)([C@@](N)(S)O[CH:2]=[S:3])[OH:1] → CO[C@]1(C)[C@@](N)(S)O[C@H:2]([SH:3])[O:1]1 (rearrangement): broken O1–H4; formed O1–C2, S3–H4; barrier 42.7 kcal/mol   reaction energy -4.4 kcal/mol

CO[C@@](C)(O)[C@@:1](OC=S)([NH2:2])[SH:3] → COC(C)(O)[C:1](OC=S)=[NH:2].[SH2:3] (loss of hydrogen sulfide): broken C1–S3, N2–H4; formed S3–H4; barrier 49.1 kcal/mol   reaction energy 14.8 kcal/mol

C[O:1][C@:2](C)([C@@](N)(S)OC=S)[OH:3] → C[C:2](C(N)(S)OC=S)=[O:3].C[OH:1] (loss of methanol): broken O1–C2, O3–H4; formed O1–H4; barrier 49.5 kcal/mol   reaction energy 14.2 kcal/mol

C[O:1][C@@:2](O)([C@@](N)(S)OC=S)[CH3:3] → C[OH:1].NC(S)(OC=S)[C:2](O)=[CH2:3] (loss of methanol): broken O1–C2, C3–H4; formed O1–H4; barrier 75.9 kcal/mol   reaction energy 28.4 kcal/mol